Computed reactions, easiest found (gas phase, electronic energies; relative to separate molecules; products apart, ions in contact; closed-shell steps only)

{
 "reactant": "C=CN(OC=O)C(C)C",
 "reactions_kcal_mol": [
  {
   "product": "C=CN=C(C)C.O=CO",
   "barrier": 40.9,
   "reaction_energy": -26.9,
   "error": 0.6,
   "type": "loss of formic acid"
  },
  {
   "product": "CC(C)/N=C/COC=O",
   "barrier": 41.1,
   "reaction_energy": -37.4,
   "error": 2.1,
   "type": "[3,3] sigmatropic shift"
  },
  {
   "product": "CC(C)/N=C\\COC=O",
   "barrier": 48.3,
   "reaction_energy": -33.8,
   "error": 0.6,
   "type": "[1,3] shift of a group"
  }
 ]
}


{
 "reactant": "C=C=NC(C)O.ClC1C=CCO1",
 "reactions_kcal_mol": [
  {
   "product": "C=C(N[C@@H](C)O)[C@H]1C=CO[C@@H]1Cl",
   "barrier": 40.4,
   "reaction_energy": -30.5,
   "error": 0.8,
   "type": "addition"
  },
  {
   "product": "C/C(=N\\[C@@H](C)O)[C@H]1C=C(Cl)OC1",
   "barrier": 51.1,
   "reaction_energy": -30.5,
   "error": 0.9,
   "type": "addition"
  },
  {
   "product": "C[C@@H](O)/N=C\\C[C@@H]1C=C(Cl)OC1",
   "barrier": 54.1,
   "reaction_energy": -24.3,
   "error": 0.8,
   "type": "addition"
  }
 ]
}


{
 "reactant": "CCC(=N)[C@@H]1O[C@@H]1C",
 "reactions_kcal_mol": [
  {
   "product": "CCC(=N)C(=O)CC",
   "barrier": 64.9,
   "reaction_energy": -23.6,
   "error": 2.1
  },
  {
   "product": "CCC(=N)CC(C)=O",
   "barrier": 66.6,
   "reaction_energy": -24.2,
   "error": 2.1
  }
 ]
}


{
 "reactant": "C=NC1(F)CCPSC1",
 "reactions_kcal_mol": [
  {
   "product": "C=[N+]1PCCC1(F)C[S-]",
   "barrier": 47.5,
   "reaction_energy": 40.9,
   "error": 0.7,
   "type": "[1,4] shift of a group"
  },
  {
   "product": "C=NC(C)(F)CCP=S",
   "barrier": 67.4,
   "reaction_energy": 6.5,
   "error": 2.1
  },
  {
   "product": "C=NC(F)(CS)CC=P",
   "barrier": 75.0,
   "reaction_energy": 33.9,
   "error": 0.6
  },
  {
   "product": "FC12CCP(CN1)SC2",
   "barrier": 83.0,
   "reaction_energy": -14.1,
   "error": 0.7
  },
  {
   "product": "FC1(CS)CCPC=N1",
   "barrier": 85.8,
   "reaction_energy": 11.9,
   "error": 0.6
  },
  {
   "product": "C=NC(C)(F)CSP=C",
   "barrier": 104.6,
   "reaction_energy": 17.8,
   "error": 0.7
  }
 ]
}


{
 "reactant": "CN(C(N)=S)C(F)Cl",
 "reactions_kcal_mol": [
  {
   "product": "CN(C(=N)S)C(F)Cl",
   "barrier": 38.1,
   "reaction_energy": 15.3,
   "error": 0.6,
   "type": "[1,3] hydrogen shift"
  },
  {
   "product": "C[NH+](C(=N)[S-])C(F)Cl",
   "barrier": 49.0,
   "reaction_energy": 31.3,
   "error": 0.6,
   "type": "[1,3] hydrogen shift"
  },
  {
   "product": "CS/C(N)=N/C(F)Cl",
   "barrier": 67.5,
   "reaction_energy": 4.3,
   "error": 0.6,
   "type": "[1,3] shift of a group"
  },
  {
   "product": "CCl.NC(=S)/N=C/F",
   "barrier": 90.2,
   "reaction_energy": 16.6,
   "error": 0.6,
   "type": "loss of chloromethane"
  }
 ]
}


{
 "reactant": "Cl[C@@H]1C[C@H]2NBN1O2",
 "reactions_kcal_mol": [
  {
   "product": "BNC1CC(Cl)=NO1",
   "barrier": 54.9,
   "reaction_energy": 10.5,
   "error": 0.6
  },
  {
   "product": "NBN1OC=CC1Cl",
   "barrier": 60.7,
   "reaction_energy": -14.1,
   "error": 0.6
  }
 ]
}


{
 "reactant": "C[C@@]12NC[C@@H]1O2",
 "reactions_kcal_mol": [
  {
   "product": "CC1NCC1=O",
   "barrier": 26.9,
   "reaction_energy": -23.1,
   "error": 0.4
  },
  {
   "product": "C=[NH+]/C(C)=C/[O-]",
   "barrier": 33.7,
   "reaction_energy": -12.9,
   "error": 0.5
  },
  {
   "product": "C=C1NCC1O",
   "barrier": 36.0,
   "reaction_energy": -11.3,
   "error": 0.5
  },
  {
   "product": "CC(=O)C1CN1",
   "barrier": 55.0,
   "reaction_energy": -24.2,
   "error": 0.4
  },
  {
   "product": "C=COC(C)=N",
   "barrier": 59.5,
   "reaction_energy": -29.2,
   "error": 2.0
  },
  {
   "product": "CC1(O)C=CN1",
   "barrier": 73.5,
   "reaction_energy": -11.6,
   "error": 0.4
  }
 ]
}


{
 "reactant": "O=C1C[C@@]12P[C@H]2O",
 "reactions_kcal_mol": [
  {
   "product": "O=CPC1=C(O)C1",
   "barrier": 26.4,
   "reaction_energy": 1.7,
   "error": 0.5
  },
  {
   "product": "O=CC1(P)CC1=O",
   "barrier": 33.6,
   "reaction_energy": -15.6,
   "error": 2.1
  },
  {
   "product": "O=C1C/C(=C/O)P1",
   "barrier": 34.1,
   "reaction_energy": -32.6,
   "error": 0.5
  },
  {
   "product": "C=C(O)C1=PC1O",
   "barrier": 52.3,
   "reaction_energy": -17.3,
   "error": 0.5
  }
 ]
}


{
 "reactant": "CN(C)CCl.[CH2-][S+](C)C",
 "reactions_kcal_mol": [
  {
   "product": "C[S+](C)C.[CH]N(C)C.[Cl-]",
   "barrier": 20.2,
   "reaction_energy": 3.0,
   "error": 0.7,
   "type": "loss of chloride"
  },
  {
   "product": "CN(C)C.[CH2-][S+](C)CCl",
   "barrier": 71.3,
   "reaction_energy": 7.4,
   "error": 0.7
  }
 ]
}


{
 "reactant": "CC1CC(=O)/C(=C/O)S1",
 "reactions_kcal_mol": [
  {
   "product": "C=CCC(=O)C(=S)CO",
   "barrier": 64.8,
   "reaction_energy": 28.9,
   "error": 0.6
  },
  {
   "product": "C=CCC(=O)/C(S)=C/O",
   "barrier": 71.0,
   "reaction_energy": 21.4,
   "error": 0.7
  },
  {
   "product": "CC1C=C(O)/C(=C/O)S1",
   "barrier": 72.5,
   "reaction_energy": 11.7,
   "error": 0.6,
   "type": "[1,3] hydrogen shift"
  }
 ]
}


{
 "reactant": "CC(C)(N)S.CC1=NC1(C)O",
 "reactions_kcal_mol": [
  {
   "product": "CC(=N)C(C)=O.CC(C)(N)S",
   "barrier": 9.2,
   "reaction_energy": -29.3,
   "error": 0.8
  }
 ]
}


{
 "reactant": "CN(C)[C@@H]1CC(=S)[C@H]2O[C@H]21",
 "reactions_kcal_mol": [
  {
   "product": "CN(C)C1C=[O+]C=C([S-])C1",
   "barrier": 46.8,
   "reaction_energy": 24.5,
   "error": 2.1,
   "type": "ring opening"
  },
  {
   "product": "C[NH+](C)[C@@H]1C=C([S-])[C@H]2O[C@H]21",
   "barrier": 48.7,
   "reaction_energy": 31.1,
   "error": 0.7,
   "type": "[1,3] hydrogen shift"
  },
  {
   "product": "CN(C)C1=CC(O)C(=S)C1",
   "barrier": 64.3,
   "reaction_energy": -17.4,
   "error": 0.7
  },
  {
   "product": "CN(C)[C@@H]1C=C(S)[C@H]2O[C@H]21",
   "barrier": 69.0,
   "reaction_energy": 5.8,
   "error": 0.7,
   "type": "[1,3] hydrogen shift"
  }
 ]
}